Easiest reactions found, calculated (electronic energies, gas phase; products apart; closed-shell steps only)

{"reactant": "C=NSSC(=C)C", "reactions_kcal_mol": [{"product": "CC(=S)CCN=S", "barrier": 25.1, "reaction_energy": 17.2, "error": 2.1, "type": "[3,3] sigmatropic shift"}, {"product": "C=C1CN(C)SS1", "barrier": 45.4, "reaction_energy": -6.7, "error": 0.6}, {"product": "C#CC.C=NSS", "barrier": 74.3, "reaction_energy": 37.8, "error": 0.5}]}

{"reactant": "CCC(C)(C)[SiH2]C(C)C", "reactions_kcal_mol": [{"product": "CC(C)=[SiH2].CCC(C)C", "barrier": 96.2, "reaction_energy": 44.5, "error": 0.6}, {"product": "C=C(C)[SiH2]C(C)C.CC", "barrier": 109.3, "reaction_energy": 19.4, "error": 0.7, "type": "loss of ethane"}]}

{"reactant": "CCOC1(N)NCCC1=O", "reactions_kcal_mol": [{"product": "CCO.N=C1NCCC1=O", "barrier": 40.5, "reaction_energy": 8.0, "error": 0.7, "type": "loss of ethanol"}, {"product": "CCOC(=N)C(=O)CCN", "barrier": 54.4, "reaction_energy": 1.5, "error": 0.7}, {"product": "CCOC1(N)[NH2+]CC=C1[O-]", "barrier": 62.9, "reaction_energy": 29.0, "error": 0.7, "type": "hydrogen shift"}, {"product": "CCO[C@@]1(N)N2CC[C@]21O", "barrier": 85.3, "reaction_energy": 37.9, "error": 0.7}]}

{"reactant": "C[C@@]1(F)C[C@@H]1Cl", "reactions_kcal_mol": [{"product": "C=CC(C)(F)Cl", "barrier": 47.4, "reaction_energy": -12.3, "error": 2.0}, {"product": "C=C(C)C(F)Cl", "barrier": 64.0, "reaction_energy": -11.1, "error": 2.0}, {"product": "C/C(=C/Cl)CF", "barrier": 64.5, "reaction_energy": -8.6, "error": 2.0}, {"product": "C/C(F)=C(\\C)Cl", "barrier": 71.9, "reaction_energy": -12.3, "error": 0.4}, {"product": "CC1=CC1Cl.F", "barrier": 75.0, "reaction_energy": 27.6, "error": 0.4, "type": "loss of hydrogen fluoride"}, {"product": "CC1(F)C=C1.Cl", "barrier": 79.2, "reaction_energy": 33.2, "error": 0.4, "type": "loss of hydrogen chloride"}]}

{"reactant": "C[C@@H]1C(=O)C(=S)C(Br)=C[C@@H]1N", "reactions_kcal_mol": [{"product": "C/C=C(\\O)C(=S)/C(Br)=C\\C=N", "barrier": 50.4, "reaction_energy": 16.8, "error": 0.8}, {"product": "C=CC(N)/C=C(/Br)C(S)=C=O", "barrier": 54.9, "reaction_energy": 29.3, "error": 0.8}, {"product": "C[C@H]1[C@@H]2C=C(Br)C(=S)[C@@]1(O)N2", "barrier": 60.3, "reaction_energy": 11.7, "error": 0.8}, {"product": "C/C=C(N)\\C=C(\\Br)C(=S)C=O", "barrier": 62.7, "reaction_energy": 18.6, "error": 0.8}, {"product": "C[C@@H]1C(=O)C(S)=C(Br)[C@@H]2N[C@H]12", "barrier": 63.2, "reaction_energy": 4.7, "error": 0.8}, {"product": "C=CC(=O)C(=S)C(Br)/C=C/N", "barrier": 66.3, "reaction_energy": 16.7, "error": 0.8}, {"product": "C[C@@H]1C(=O)C(=S)[C@@H](Br)[C@@H]2N[C@@H]21", "barrier": 67.7, "reaction_energy": 11.9, "error": 0.8}, {"product": "C=C(Br)C(=S)C(=O)C(C)C=N", "barrier": 79.7, "reaction_energy": 19.6, "error": 0.8}, {"product": "C[C@@H]1C(=O)C2=C(Br)C[C@@H]1NS2", "barrier": 91.5, "reaction_energy": 46.9, "error": 0.8}]}

{"reactant": "CCCOC1(N)CN1", "reactions_kcal_mol": [{"product": "CCCOC(=N)CN", "barrier": 42.4, "reaction_energy": -24.7, "error": 0.6}, {"product": "CCCOC1=NC1.N", "barrier": 61.9, "reaction_energy": 21.6, "error": 0.6, "type": "loss of ammonia"}, {"product": "CCCO/C(N)=N\\C", "barrier": 63.6, "reaction_energy": -21.3, "error": 0.6}, {"product": "CCCO.N=C1CN1", "barrier": 64.3, "reaction_energy": 25.7, "error": 0.6}, {"product": "CCCOCC(=N)N", "barrier": 69.6, "reaction_energy": -21.8, "error": 2.1}]}